[R]C=C with methanethiol (addition): calculated barriers for 5 substituents R (electronic energies, gas phase; relative to separate molecules; closed-shell steps only; lowest routes found; ±0.5 kcal/mol)

R = mercapto: C=CS.CS → SCCCS

R,barrier / kcal/mol,reaction energy / kcal/mol
silyl,81,-25
methylsulfonyl,81,-29
mercapto,84,-24
tert-butyl,88,-24
methyl,91,-24